[R]CC(=O)O with 1,3-butadiene (addition): computed barriers against R (gas phase, no zero-point energy; relative to separate molecules; lowest routes found; ±0.03 eV)

R = chloro: C=CC=C.O=C(O)CCl → C=CC(C)OC(=O)CCl

| R | barrier relative to R = H (eV) | reaction energy (eV) |
|---|---|---|
| bromo | -0.13 | -0.64 |
| chloro | -0.12 | -0.62 |
| phenyl | -0.02 | -0.62 |
| H | 0.00 | -0.59 |
| propynyl | +0.01 | -0.60 |
| cyclopropyl | +0.04 | -0.59 |
| benzyl | +0.05 | -0.58 |
(R = H: 1.56 eV)